Hydrogen shift: 6 computed examples (gas phase, no zero-point energy; closed-shell steps only)

barrier, reaction energy in kcal/mol
NOC1(CP)CPNC1=S>>NO[C@@]1(CP)CP=[NH+][C@@H]1[S-]  64.2 ± 2.1  +34.4 ± 2.1
CN1CCC(C)(N)C1>>C[NH+]1C[CH-]C(C)(N)C1  74.7 ± 0.6  +68.3 ± 0.6
Cc1nc(Cl)c(C)c(O)c1C>>CC1=NC(Cl)=C(C)C(=O)C1C  74.6 ± 0.8  +18.1 ± 0.8
C=C1OCNCC1C>>C=C1OC[NH2+]C[C-]1C  73.9 ± 0.6  +65.7 ± 0.6
FC1=C(Cl)C(F)NCN1>>FC1=C(Cl)C(F)[NH2+]C[N-]1  56.0 ± 0.7  +29.9 ± 0.6
CN1CC(=S)CN1>>C[NH+]1CC([S-])=CN1  54.0 ± 0.5  +29.0 ± 0.5